Calculated relative energies of isomers, kJ/mol (gas phase, electronic energies; best shapes found; machine-learned potential)

isomer,energy
C=C=CNCC1=NSC(O)S1,0
C=C=CN1CC(SC=O)NS1,61 ± 9
C=C=CNCC(N=S)SC=O,143 ± 9
C=C=CNC/C=N/SOC=S,151 ± 9

isomer,energy
C[C@H]1CCO[C@@](C)(C=N)O1,0
C=C(C=N)OC(C)CCO,65 ± 3
CC(=C=N)OC(C)CCO,120 ± 3
CC(=C=N)OCCC(C)O,121 ± 3

isomer,energy
O=C=CC1BCOC1,0
O=C=CC1[BH2-]C[O+]=C1,93 ± 2
OC#CC1BCOC1,113 ± 2

isomer,energy
C/N=C/C=C(\C)N,0
C/N=C/CC(C)=N,8 ± 2
CN1C=CC1(C)N,98 ± 2